Substitution at oxygen: 12 computed examples (gas phase, no zero-point energy; reactants and products apart; closed-shell steps only; ±0.6 kcal/mol)

barrier, reaction energy in kcal/mol
- C=[O+][O-].CC(=O)OC(=O)CS → C=O.CC(=O)OC(=O)C[SH]=O: 5, -67
- C=[O+][O-].FCS → C=O.O=[SH]CF: 11, -64
- C=[O+][O-].O=C(O)CCF → C=O.O=C(CCF)[OH+][O-]: 27, 30
- C=[N+](C)[O-].CP(C)CF → C=NC.CP(C)(=O)CF: 39, -64
- C=[N+](C)[O-].FCS → C=NC.O=[SH]CF: 50, -4
- O=[N+]([O-])CF.P → O=NCF.O=[PH3]: 51, -19
- C#[N+][O-].NC(=O)CF → C#N.O=C(CF)[NH2+][O-]: 58, 26
- CN(C)C.O=[N+]([O-])CF → C[N+](C)(C)[O-].O=NCF: 58, 38
- C#[N+][O-].OCCF → C#N.[O-][OH+]CCF: 63, 51
- C=[N+](C)[O-].NC(=O)CF → C=NC.O=C(CF)[NH2+][O-]: 64, 45
- C=[N+](C)[O-].COCCF → C=NC.C[O+]([O-])CCF: 73, 64
- FCCl.O=[N+]([O-])O → O=NO.[O-][Cl+]CF: 77, 62